Calculated reactions (electronic energies, gas phase; relative to separate molecules; closed-shell steps only; from a machine-learned potential)

From C/C(N=S)=C(\O)CNN
* CC1=[N+]([S-])C1(O)CNN, Ea = 1.43 ± 0.09 eV
* CC1=NSNNCC1O, Ea = 1.92 ± 0.09 eV
* CC1=NSN(N)CC1O, Ea = 2.26 ± 0.09 eV
* CC1=NS[C@@H](NN)[C@H]1O, Ea = 2.36 ± 0.09 eV

From C=C(C)C#N.N
* CC(C#N)CN, Ea = 2.04 ± 0.02 eV
* CC(=C=N)CN, Ea = 2.20 ± 0.02 eV
* C=C(C)C(=N)N, Ea = 2.50 ± 0.02 eV
* CC(C)(N)C#N, Ea = 2.52 ± 0.02 eV

From CO.N#CC1CCC1
* COC(=N)C1CCC1, Ea = 2.23 ± 0.02 eV

From C=CN(C)C.COC(=O)C#N
* COC1=C=NCC(N(C)C)O1, Ea = 2.44 ± 0.03 eV
* COC1=C=NC(N(C)C)CO1, Ea = 2.86 ± 0.03 eV
* COC(=C=N)O/C=C/N(C)C, Ea = 4.42 ± 0.04 eV

From N#CC(=O)O.c1ccoc1
* O=C(O)C1=N[C@@H]2C=C[C@H]1O2, Ea = 1.10 ± 0.03 eV
* N#CC(=O)OC1CC=CO1, Ea = 1.34 ± 0.03 eV
* OC1=C=N[C@@H]2OC=C[C@@H]2O1, Ea = 2.97 ± 0.03 eV
* OC1=C=N[C@@H]2C=CO[C@@H]2O1, Ea = 3.09 ± 0.03 eV

From CBC.N#Cc1ccco1
* CB(C)/N=C\c1ccco1, Ea = 0.41 ± 0.03 eV
* CB(C)C1(C#N)CC=CO1, Ea = 0.66 ± 0.03 eV
* CB(C)C1(C#N)C=CCO1, Ea = 1.33 ± 0.03 eV
* CB(C)[C@@H]1C=C[C@@H](C#N)O1, Ea = 1.48 ± 0.03 eV
* CB(C)[O+]1CC=C[C-]1C#N, Ea = 1.76 ± 0.03 eV
* CB(C)N=C=C1CC=CO1, Ea = 1.80 ± 0.03 eV
* CB(C)C(C#N)/C=C\C=O, Ea = 1.99 ± 0.03 eV
* CBCC1(C#N)C=CCO1, Ea = 2.27 ± 0.03 eV
* CB(C)C1C=COC1=C=N, Ea = 2.43 ± 0.03 eV

From C=C1CCN=C(CC)C1(O)O
* C=C1CCN=C(CC)C1=O.O, Ea = 1.83 ± 0.03 eV
* CCC1=NCC[C@@]2(C)O[C@@]12O, Ea = 2.80 ± 0.03 eV
* CC[C@@]12N=CC[C@]1(C)C2(O)O, Ea = 3.08 ± 0.03 eV

From F.N#CO
* F.N=C=O, Ea = 1.05 ± 0.01 eV
* N=C(O)F, Ea = 1.69 ± 0.01 eV
* N#CF.O, Ea = 2.82 ± 0.01 eV